Isomers by computed energy, kcal/mol (electronic energies, gas phase; best shapes found; ±0.5 kcal/mol)

isomer,energy
ClC1C=CC=CC1,0.0
ClC1C=CCC=C1,0.7
ClC1=C[C@H]2C[C@H]2C1,12.3
Cl[C@H]1[C@H]2C=CC[C@@H]12,14.9

isomer,energy
C=C(Cl)C(C)F,0.0
C=C(F)C(C)Cl,0.2
C[C@H]1C[C@@]1(F)Cl,11.1